Calculated reactions (gas phase, no zero-point energy; relative to separate molecules; from a machine-learned potential, ±0.9 kcal/mol)

C1[NH:3]C2=[C:4]1N=NN2.CP[C:2](SC)=[CH2:1]>>CP[C@H:2](SC)[CH2:1][C@@:4]12C[N:3]=C1NN=N2
broken N3–H5; formed C1–C4, C2–H5
Ea = 30.3 kcal/mol; reaction energy -16.0 kcal/mol

C1N[C:2]2=C1N=[N:3]N2.C=C(PC)S[CH3:1]>>C=C(PC)S[CH2:1][C:2]12NCC1=N[NH:3]N2
broken C1–H4; formed C1–C2, H4–N3
Ea = 65.2 kcal/mol; reaction energy -4.9 kcal/mol